Loss of formaldehyde, calculated (gas phase, electronic energies; products apart; closed-shell steps only)

(reaction energy; kcal/mol)
CNC(O)(C#CC=S)OC>>C=O.CNC(O)=C=CC=S  11.2 ± 0.7
C#CSN(C)CO>>C#CSNC.C=O  19.1 ± 0.5
C=CC(C)(CP)P(C)CO>>C=CC(C)(CP)PC.C=O  21.6 ± 0.7
CO/C(O)=C1\CN1CO>>C=O.CO/C(O)=C1\CN1  20.9 ± 0.6
C=COC(/C=C/F)OC>>C=CO/C=C/CF.C=O  13.9 ± 0.6
C=C=C(OC)POCO>>C=O.CC#CPOCO  5.3 ± 0.6
COC(=C=S)C#N>>C=O.N=C=C=C=S  17.0 ± 0.5
CCSC(C)SC#CCO>>C#CSC(C)SCC.C=O  20.8 ± 0.7
C[C@H](C=O)[Si@](C)(CO)CON>>C=C[Si](C)(CO)CON.C=O  34.1 ± 0.8
COCC(C)=C=C(C)CO>>C=O.CC=C=C(C)COC  20.2 ± 0.4
CCC(C)(CO)C(C)C>>C=O.CCC(C)C(C)C  18.0 ± 0.4
C/C=C/CCC(C)(C)CO>>C/C=C/CCC(C)C.C=O  19.5 ± 0.4
C=NC(O)COC>>C=NC(C)O.C=O  9.4 ± 0.5
CCC(N)C(=O)CCO>>C=O.CCC(N)C(C)=O  19.7 ± 0.6
CCC(CO)C(C)(O)O>>C=O.CCCC(C)(O)O  19.8 ± 0.4